Loss of formic acid, calculated (gas phase, electronic energies; products apart; machine-learned potential, ±0.02 eV)

barrier, reaction energy in eV
NC(S)OC=O>>NC=S.O=CO  0.78  0.01
C=CC(O)(F)OC=O>>C=CC(=O)F.O=CO  0.69  -0.02
NC(S)OC=O>>N=CS.O=CO  0.89  0.49
CCC(OC=O)OCN>>C/C=C/OCN.O=CO  1.62  0.80